Computed reactions, easiest found (electronic energies, gas phase; products apart; closed-shell steps only; ±0.6 kcal/mol)

Reactions of OCC(O)C#CNS

| product | barrier (kcal/mol) | reaction energy (kcal/mol) |
|---|---|---|
| OCC=C=C(O)NS | 62.4 | -6.4 |
| C#CNS.O=CCO | 67.5 | +16.7 |